Lowest calculated barriers found (electronic energies, gas phase; relative to separate molecules; ±1 kcal/mol)

CC(=O)O.ClC/C=C/c1ccncc1

| product | barrier (kcal/mol) | reaction energy (kcal/mol) |
|---|---|---|
| CC(=O)OC(CCl)Cc1ccncc1 | 34 | -15 |
| C[C@]1(O)O[C@@H](CCl)C=C2C=CN=C[C@H]21 | 49 | 20 |
| CC(=O)OC1(/C=C/CCl)C=CN=CC1 | 52 | 22 |
| C=C(O)OC1CN=CC=C1/C=C/CCl | 69 | 44 |